Calculated start, saddle point and product (electronic energies, gas phase; machine-learned potential, ±2 kJ/mol)

C#CO[Si@H](C)[C@H](O)F → C#CO[SiH](C)C=O.F (loss of hydrogen fluoride)

15
reactant, positions in Å
C -1.603 -1.984 -1.907
C -1.392 -1.616 -0.782
O -1.188 -1.238 0.447
Si -0.344 0.147 0.855
C -0.816 1.564 -0.220
C 1.506 -0.219 0.654
O 2.192 0.912 1.072
F 1.771 -0.455 -0.701
H -1.779 -2.319 -2.897
H -0.642 0.321 2.282
H -0.241 2.447 0.058
H -0.604 1.329 -1.263
H -1.877 1.793 -0.124
H 1.851 -1.116 1.172
H 3.131 0.717 1.123

15
transition state, 191 kJ/mol above the reactant
C -1.524 -1.962 -1.887
C -1.364 -1.612 -0.749
O -1.216 -1.249 0.495
Si -0.418 0.139 0.956
C -0.709 1.542 -0.191
C 1.447 -0.234 1.046
O 2.243 0.757 1.314
F 1.973 -0.058 -0.696
H -1.660 -2.280 -2.888
H -0.848 0.353 2.344
H -0.097 2.393 0.110
H -0.429 1.256 -1.203
H -1.755 1.841 -0.182
H 1.838 -1.251 1.156
H 2.486 0.648 0.145

15
product, +8 kJ/mol relative to the reactant
C -1.328 -2.611 -1.293
C -1.361 -1.866 -0.349
O -1.380 -1.062 0.674
Si -0.338 0.258 0.713
C -0.668 1.371 -0.716
C 1.402 -0.558 0.576
O 2.458 0.058 0.631
F 1.639 2.391 1.191
H -1.313 -3.290 -2.107
H -0.543 0.821 2.046
H 0.073 2.167 -0.738
H -0.622 0.819 -1.655
H -1.659 1.814 -0.624
H 1.456 -1.652 0.430
H 2.151 1.621 0.993

Changing bonds at start, saddle and product (Å; atoms numbered as listed): C6–F8 1.40, 1.83, 3.02; O7–H15 0.96, 1.20, 1.63; F8–H15 2.56, 1.21, 0.95


CONC(Br)CO → Br.CO/N=C\CO (loss of hydrogen bromide)

15
reactant, positions in Å
C 0.737 1.842 -1.172
O 1.119 0.508 -0.878
N -0.007 -0.339 -1.075
C -0.196 -1.154 0.077
Br 1.332 -2.357 0.455
C -0.501 -0.320 1.307
O -0.844 -1.095 2.431
H -0.074 2.169 -0.520
H 1.624 2.443 -0.991
H 0.428 1.943 -2.212
H 0.242 -0.925 -1.865
H -1.010 -1.840 -0.150
H 0.379 0.257 1.580
H -1.305 0.372 1.035
H -1.675 -1.543 2.256

15
transition state, 105 kJ/mol above the reactant
C 0.235 1.876 -1.588
O 0.608 1.005 -0.515
N 0.046 -0.232 -0.715
C -0.210 -0.972 0.309
Br 1.794 -2.694 -0.704
C -0.180 -0.435 1.698
O -0.894 -1.248 2.593
H -0.838 2.056 -1.576
H 0.779 2.794 -1.400
H 0.544 1.452 -2.543
H 0.356 -0.726 -1.560
H -0.509 -1.987 0.094
H 0.864 -0.435 2.012
H -0.520 0.603 1.695
H -1.833 -1.097 2.478

15
product, +8 kJ/mol relative to the reactant
C 0.959 1.500 -1.484
O 0.441 1.006 -0.253
N 0.116 -0.335 -0.417
C -0.341 -0.844 0.660
Br 0.447 -2.099 -3.212
C -0.521 -0.108 1.953
O -1.153 -0.911 2.929
H 0.214 1.419 -2.273
H 1.196 2.543 -1.300
H 1.857 0.955 -1.765
H 0.324 -1.310 -2.008
H -0.603 -1.892 0.603
H 0.457 0.165 2.347
H -1.059 0.825 1.770
H -2.088 -0.954 2.728

Bond lengths, start to saddle to product (Å; atoms in order): N3–H11 1.01, 1.03, 1.88; C4–Br5 1.98, 2.83, 4.15; Br5–H11 2.94, 2.58, 1.45